Calculated reactions (electronic energies, gas phase; closed-shell steps only; machine-learned potential)

From CC/C=C(/[O-])Cc1ccc(C#N)cc1
1. CC[CH-]/C(O)=C/c1ccc(C#N)cc1; Ea = 35 ± 1 kcal/mol  ([1,3] hydrogen shift)
2. [CH2-]/C(=C\CC)Oc1ccc(C#N)cc1; Ea = 48 ± 1 kcal/mol  ([1,3] shift of a group)
3. CC/[C-]=C(/O)Cc1ccc(C#N)cc1; Ea = 59 ± 1 kcal/mol  ([1,3] hydrogen shift)


From COC1CCNN=C1CF
1. C=O.FCC1=CCCNN1; Ea = 62 ± 1 kcal/mol  (loss of formaldehyde)
2. CO.FCC1=CCCN=N1; Ea = 70 ± 1 kcal/mol  (loss of methanol)
3. COC1CCNN/C1=C/F; Ea = 73 ± 1 kcal/mol  ([1,3] hydrogen shift)
4. COC1[CH-]C[NH2+]N=C1CF; Ea = 73 ± 1 kcal/mol  (hydrogen shift)
5. C=C[C@@H](OC)[C@H](CF)N=N; Ea = 88 ± 1 kcal/mol
6. CC/C(OC)=C(/CF)N=N; Ea = 103 ± 1 kcal/mol
7. C=N/N=C(/CF)C(C)OC; Ea = 111 ± 1 kcal/mol


From C=C([O-])CCC(C)=O
1. C=C([O-])CCC(=C)O; Ea = 14 ± 1 kcal/mol  ([1,6] hydrogen shift)
2. C=C(O)C/C=C(\C)[O-]; Ea = 15 ± 1 kcal/mol  ([1,4] hydrogen shift)
3. CC(=O)C/C=C(/C)[O-]; Ea = 29 ± 1 kcal/mol  ([1,4] hydrogen shift)
4. C=C(O)[CH-]CC(C)=O; Ea = 51 ± 1 kcal/mol  ([1,3] hydrogen shift)
5. C=C(C)[O-].C=C1CO1; Ea = 60 ± 1 kcal/mol
6. [CH-]=C(O)CCC(C)=O; Ea = 63 ± 1 kcal/mol  ([1,3] hydrogen shift)


From C=C(C)OC(Cl)(CN)OCF
1. CC(C)=O.N/C=C(\Cl)OCF; Ea = 50 ± 1 kcal/mol  (loss of acetone)
2. CC1(C)NCC(Cl)(OCF)O1; Ea = 57 ± 1 kcal/mol
3. CC(=O)CCF.NCC(=O)Cl; Ea = 59 ± 1 kcal/mol
4. CC(=O)CC(Cl)(CN)OCF; Ea = 68 ± 2 kcal/mol  ([1,3] shift of a group)
5. C=C(C)O/C(Cl)=C\N.OCF; Ea = 68 ± 1 kcal/mol
6. C#CC.NCC(O)(Cl)OCF; Ea = 74 ± 1 kcal/mol
7. C=C=C.NCC(O)(Cl)OCF; Ea = 82 ± 1 kcal/mol